Substituent effects on [R]CC=C=O with formic acid (addition), calculated (gas phase, electronic energies; relative to separate molecules; lowest routes found; from a machine-learned potential)

R = isopropenyl: C=C(C)CC=C=O.O=CO → C=C(C)/C=C/C(=O)C(O)O

barrier, kJ/mol
CC=C=O.O=CO → C=CC(=O)C(O)O: 217 ± 1
C=C(C)CC=C=O.O=CO → C=C(C)/C=C/C(=O)C(O)O: 216 ± 2
N#CCCC=C=O.O=CO → N#CC/C=C/C(=O)C(O)O: 220 ± 3
CN(C)CC=C=O.O=CO → CN(C)/C=C/C(=O)C(O)O: 216 ± 3
O=C=CCc1ccccc1.O=CO → O=C(/C=C/c1ccccc1)C(O)O: 201 ± 2